Loss of propene, calculated reaction energy (electronic energies, gas phase; products apart, ions in contact; closed-shell steps only)

reaction energy in kcal/mol
C=CCSC=S>>C=CC.S=C=S  -9.0 ± 0.4
CCC1[BH2-][S+]1C=O>>BSC=O.C=CC  8.1 ± 0.5
CCCC(C)C=N>>C/C=C\N.C=CC  25.5 ± 0.5
CC/C=C(\Br)C(F)(Br)CCC>>C=CC.CCC/C(Br)=C(\F)Br  31.2 ± 0.8
CC(=C=NOCF)C(C)C>>C=CC.CC#CNOCF  42.3 ± 0.7
C=CCC(C)(C)C[OH2+]>>C=C(C)C[OH2+].C=CC  19.2 ± 0.3
C=CCC(C)(C)C[OH2+]>>C=CC.CC(C)=C[OH2+]  19.3 ± 0.3
CC(=O)COC(C)C>>C=CC.CC(=O)CO  15.7 ± 0.3
CCN(C(C)C)C(O)S>>C=CC.CCNC(O)S  16.6 ± 0.6
C=C(O)C(=O)C(C)C>>C=CC.CC(O)=C=O  48.1 ± 0.3